Computed reactions, easiest found (gas phase, no zero-point energy; products apart, ions in contact; from a machine-learned potential, ±2 kJ/mol)

product, barrier, reaction energy (kJ/mol)

# CS(=O)CCC#N
C=CC#N.CSO	128	81
C[S+](O)[CH-]CC#N	207	115  ([1,3] hydrogen shift)
[CH2-][S+](O)CCC#N	211	117  ([1,3] hydrogen shift)
[CH2-][S+]1CCC(=N)O1	320	88
[CH2-][S+](C)OCC#N	352	160  ([1,3] shift of a group)
N=C1CCS(=O)C1	384	-3
CS(=O)CC=C=N	388	105

* * *

# CS(=O)CCS(C)=O
C=CS(C)=O.CSO	152	90
CS(=O)C[CH-][S+](C)O	196	113  ([1,3] hydrogen shift)
[CH2-][S+](O)CCS(C)=O	211	119  ([1,3] hydrogen shift)

* * *

# CS(=O)CCCl
C=CCl.CSO	161	85
C[S+](O)[CH-]CCl	200	104  ([1,3] hydrogen shift)
[CH2-][S+](O)CCCl	209	116  ([1,3] hydrogen shift)
C=C.CS(=O)Cl	219	75  (loss of ethylene)
C=CS(C)=O.Cl	260	79  (loss of hydrogen chloride)
C[S+]1CCO1.[Cl-]	335	180  (loss of chloride)
[CH2-][S+](C)OCCl	370	134  ([1,3] shift of a group)